Computed reactions, easiest found (electronic energies, gas phase; products apart; closed-shell steps only; from a machine-learned potential)

Start: CNCC(CO)PCl
→ C=C(CNC)PCl.O: ΔE 0.56 ± 0.02 eV   barrier 2.57 ± 0.02 eV
→ CNCC(=P)CO.Cl: ΔE 1.53 ± 0.02 eV   barrier 2.82 ± 0.02 eV
→ CNC.OC/C=P\Cl: ΔE 1.03 ± 0.02 eV   barrier 3.28 ± 0.02 eV
→ C=O.CNCCPCl: ΔE 0.89 ± 0.02 eV   barrier 4.05 ± 0.02 eV

Start: C=CC(O/C=C/CC#N)C(=O)O
→ N#CCC(C=O)C/C=C/C(=O)O: ΔE -0.92 ± 0.04 eV   barrier 1.38 ± 0.04 eV
→ C/C=C/C(=O)O.N#CCC=C=O: ΔE 0.05 ± 0.04 eV   barrier 2.09 ± 0.04 eV
→ C=C[C@H]1O[C@@H](CCC#N)OC1=O: ΔE -0.63 ± 0.04 eV   barrier 2.14 ± 0.04 eV
→ C=CCO/C=C/CC#N.O=C=O: ΔE -0.33 ± 0.04 eV   barrier 3.33 ± 0.04 eV
→ N#CC/C=C/OC1CCOC1=O: ΔE -0.34 ± 0.04 eV   barrier 3.35 ± 0.04 eV

Start: CCCN(S)C(N)P
→ CCCNS.NC=P: ΔE 0.56 ± 0.02 eV   barrier 1.93 ± 0.02 eV
→ CCCN(S)C=P.N: ΔE 0.34 ± 0.02 eV   barrier 2.14 ± 0.02 eV
→ CCCN(S)C=N.P: ΔE 0.39 ± 0.02 eV   barrier 2.56 ± 0.02 eV
→ CCCNS.N=CP: ΔE 0.84 ± 0.02 eV   barrier 2.65 ± 0.02 eV
→ C=CC.NC(P)NS: ΔE 0.87 ± 0.02 eV   barrier 3.54 ± 0.02 eV

Start: C=C=C(C)NC(=O)CC
→ C=C=C(C)/N=C(/O)CC: ΔE 0.39 ± 0.03 eV   barrier 1.80 ± 0.03 eV
→ CC#CCOC(=N)CC: ΔE 0.68 ± 0.03 eV   barrier 2.16 ± 0.03 eV
→ C=C/C(C)=[NH+]\C([O-])=C\C: ΔE 0.96 ± 0.03 eV   barrier 2.32 ± 0.03 eV
→ C=C/C(C)=[NH+]/C([O-])=C/C: ΔE 0.74 ± 0.03 eV   barrier 2.93 ± 0.09 eV
→ C=C=C=C.CCC(=N)O: ΔE 1.68 ± 0.03 eV   barrier 2.98 ± 0.03 eV
→ C#CC(C)=N.CCC=O: ΔE 1.47 ± 0.03 eV   barrier 3.23 ± 0.03 eV
→ C=C1OC(CC)=NC1C: ΔE -0.71 ± 0.03 eV   barrier 3.32 ± 0.03 eV
→ C=C=C(C)N=C=O.CC: ΔE 0.70 ± 0.03 eV   barrier 3.65 ± 0.03 eV